Calculated reactions (electronic energies, gas phase; relative to separate molecules; closed-shell steps only; machine-learned potential)

**CN[C@](C)(C#N)[C@@H](N)O**
  CNC(C)(C#N)C=O.N   barrier 175 ± 3 kJ/mol  (loss of ammonia)
  CNC(C)(C#N)C=N.O   barrier 253 ± 3 kJ/mol  (loss of water)
**C=C(C)CO.Nc1ccccc1**
  CC(C)(CO)Nc1ccccc1   barrier 246 ± 4 kJ/mol  (addition)
  C=C(C)CO[C@@H]1C=C[C@@H](N)C=C1   barrier 327 ± 4 kJ/mol  (addition)
**C=CCCOC(=S)CF**
  C=CC=C.O=C(S)CF   barrier 199 ± 3 kJ/mol  (loss of butadiene)
  C=CCCSC(=O)CF   barrier 212 ± 3 kJ/mol  ([1,3] shift of a group)
  F/C=C1/OCCCCS1   barrier 213 ± 3 kJ/mol
  FCC1(S)CC=CCO1   barrier 216 ± 3 kJ/mol
  C=CCCO/C(S)=C\F   barrier 263 ± 3 kJ/mol  ([1,3] hydrogen shift)
  C=C1CCOC1(S)CF   barrier 284 ± 3 kJ/mol
**CNC(Br)PC**
  C/[NH+]=C/PC.[Br-]   barrier 75 ± 2 kJ/mol  (dissociation)
  CNCP(C)Br   barrier 122 ± 2 kJ/mol
**C#CCCOC(=S)CCC=C**
  C#CCCOC(=C)SCC=C   barrier 179 ± 3 kJ/mol  ([3,3] sigmatropic shift)
  C=CCCC1(S)C=C=CCO1   barrier 223 ± 3 kJ/mol
  C#CCCOC1=CCCCS1   barrier 272 ± 3 kJ/mol
  C#CCCOC1CC=CCS1   barrier 305 ± 3 kJ/mol
  C#CCCCC1CCC(=S)O1   barrier 324 ± 3 kJ/mol
  C#CCC=O.C=CCCC=S   barrier 327 ± 3 kJ/mol
**CC(=O)O.OCBr**
  CC(O)(O)OCBr   barrier 159 ± 2 kJ/mol  (addition)
  CC(=O)OCBr.O   barrier 176 ± 2 kJ/mol
  CC(O)(Br)OCO   barrier 181 ± 2 kJ/mol
**FC1C[OH+]1**
  OC[CH+]F   barrier 48 ± 1 kJ/mol  (ring opening)
  [OH+]=CCF   barrier 127 ± 1 kJ/mol
  CC(=[OH+])F   barrier 134 ± 1 kJ/mol
  C1=[O+]C1.F   barrier 188 ± 1 kJ/mol  (loss of hydrogen fluoride)
**C=C(F)C#CC(=C)CC**
  C=C.C=C=C=CC(=C)F   barrier 263 ± 3 kJ/mol  (loss of ethylene)
  CCC1=C=C=C(F)CC1   barrier 345 ± 9 kJ/mol  (ring closure (ring of 6))
  C=C=C=C=C(CC)CF   barrier 371 ± 3 kJ/mol  ([1,5] shift of a group)
**COC(=O)COC(=S)CO**
  COC1(O)CO/C(=C/O)S1   barrier 203 ± 3 kJ/mol
  COC1=COC(S)(CO)O1   barrier 242 ± 3 kJ/mol
  CO/C(O)=C\OC(=S)CO   barrier 309 ± 3 kJ/mol  ([1,3] hydrogen shift)
  COC(=O)/C=[O+]\C([S-])CO   barrier 323 ± 3 kJ/mol  ([1,3] hydrogen shift)
  COC(=O)CO.OC=C=S   barrier 338 ± 3 kJ/mol
**CC[SiH2]C(F)/C(C)=C/OC**
  CC[SiH](F)C/C(C)=C/OC   barrier 116 ± 3 kJ/mol
  CC/[SiH]=C\C(C)=C\OC.F   barrier 271 ± 3 kJ/mol  (loss of hydrogen fluoride)
  C=C(C)C(F)[SiH2]CC.C=O   barrier 341 ± 9 kJ/mol  (loss of formaldehyde)
  CO[C@H]1CC[SiH2][C@@H](F)[C@@H]1C   barrier 428 ± 3 kJ/mol
**COC(=O)C1C[OH+]1**
  C[OH+]C(=O)C1CO1   barrier 61 ± 1 kJ/mol  ([1,4] hydrogen shift)
  C/[O+]=C1\OC1CO   barrier 124 ± 1 kJ/mol
  C[O+]1CC(O)C1=O   barrier 144 ± 2 kJ/mol  ([1,4] shift of a group)
  COC(C#[O+])CO   barrier 145 ± 1 kJ/mol
  COC(=O)C(C)=[OH+]   barrier 151 ± 1 kJ/mol
**C=CCCC(=S)OC**
  C=CCSC(=C)OC   barrier 174 ± 2 kJ/mol  ([3,3] sigmatropic shift)
  CO[C@]12CC[C@H](C1)S2   barrier 245 ± 9 kJ/mol
  COC1CC=CCS1   barrier 282 ± 2 kJ/mol
  C=CC/C=C(\S)OC   barrier 286 ± 2 kJ/mol  ([1,3] hydrogen shift)
  C=CCC=C=S.CO   barrier 340 ± 2 kJ/mol  (loss of methanol)
  C=CCCC=S.C=O   barrier 346 ± 2 kJ/mol  (loss of formaldehyde)